Computed reactions, easiest found (electronic energies, gas phase; relative to the pair in contact; products in contact; ±1.8 kJ/mol)

COC1=CC1.[NH4+]

| product | reaction energy (kJ/mol) | barrier (kJ/mol) |
|---|---|---|
| C[O+]=C1CC1.N | -23 | 11 |
| C[O+]=C1C=C1.N.[H][H] | +79 | 181 |
| CO.[NH3+]C1=CC1 | -9 | 218 |

C=[O+]C.OC1=CC1

| product | reaction energy (kJ/mol) | barrier (kJ/mol) |
|---|---|---|
| C=O.C[OH+]C1=CC1 | -12 | 219 |